[R]C1=CC(=O)NC1=O with phosphaethene (addition): computed barriers against R (gas phase, no zero-point energy; relative to separate molecules; lowest routes found; from a machine-learned potential, ±0.8 kcal/mol)

R = difluoromethyl: C=P.O=C1C=C(C(F)F)C(=O)N1 → C=PC1(C(F)F)CC(=O)NC1=O

R,barrier / kcal/mol,reaction energy / kcal/mol
difluoromethyl,22,-32
fluoro,27,-27
H,23,-30
ethyl,26,-26
fluoromethyl,25,-28